Calculated reaction energies (electronic energies, gas phase; reactants and products apart; closed-shell steps only; from a machine-learned potential)

reactant: C=C(C)C(O)[SiH2]C(=S)S
product: CC1(C)SC(=S)[SiH2]C1O
reaction energy: -73 ± 3 kJ/mol

reactant: C=C(C)C(O)[SiH2]C(=S)S
product: C=C1CC(S)(S)[SiH2]C1O
reaction energy: -10 ± 3 kJ/mol

reactant: C=C(C)C(O)[SiH2]C(=S)S
product: C[C@@H]1CSC(=S)[SiH2][C@H]1O
reaction energy: -64 ± 3 kJ/mol

reactant: C=C(C)C(O)[SiH2]C(=S)S
product: C[C@@H]1CSC(=S)[SiH2][C@@H]1O
reaction energy: -65 ± 3 kJ/mol

reactant: C=C(C)C(O)[SiH2]C(=S)S
product: C=C(C)C1OC(=S)[SiH2]1.S
reaction energy: 97 ± 3 kJ/mol

reactant: C/C=C1\CC(C)=CC1C
product: CC1=C[C@@H](C)[C@@H]2[C@@H](C)[C@H]12
reaction energy: 27 ± 2 kJ/mol

reactant: CC1=C(O)OOC1
product: CC(C=O)C(=O)O
reaction energy: -359 ± 1 kJ/mol

reactant: CC[C@@](Br)(SC)[C@@H]1NCO1
product: C=N.CCC(Br)(C=O)SC
reaction energy: 12 ± 3 kJ/mol

reactant: CC[C@@](Br)(SC)[C@@H]1NCO1
product: C=O.CCC(Br)(C=N)SC
reaction energy: 22 ± 3 kJ/mol

reactant: C=NC[C@@]1(N)N[C@H]1N
product: N[C@@H]1NCN2C[C@@]12N
reaction energy: -53 ± 2 kJ/mol

reactant: C=NC[C@@]1(N)N[C@H]1N
product: C=NCC(=N)C(N)N
reaction energy: -62 ± 2 kJ/mol

reactant: C=NC[C@@]1(N)N[C@H]1N
product: C=NCC(N)(N)C=N
reaction energy: -58 ± 2 kJ/mol

reactant: C=NC[C@@]1(N)N[C@H]1N
product: C=N/C=C(\N)C(N)N
reaction energy: -83 ± 2 kJ/mol

reactant: C=NC[C@@]1(N)N[C@H]1N
product: N[C@@]12CNCN[C@@H]1N2
reaction energy: -37 ± 2 kJ/mol

reactant: C=NC[C@@]1(N)N[C@H]1N
product: C=NCC(N)C(=N)N
reaction energy: -105 ± 2 kJ/mol

reactant: C=NC[C@@]1(N)N[C@H]1N
product: N[C@@H]1N[C@]12CNCN2
reaction energy: -26 ± 2 kJ/mol

reactant: C=NC[C@@]1(N)N[C@H]1N
product: C=NC/C(N)=N\CN
reaction energy: -67 ± 2 kJ/mol

reactant: C#CC1NS1.NC(O)(O)PO
product: C=C(OPC(N)(O)O)C1NS1
reaction energy: -129 ± 3 kJ/mol

reactant: C#CC1NS1.NC(O)(O)PO
product: N=CC(=S)CNC(O)(O)PO
reaction energy: -225 ± 3 kJ/mol

reactant: BN[C@@](N)(O)[C@H]1CP1
product: BNC(=O)C1CP1.N
reaction energy: -3 ± 2 kJ/mol

reactant: BN[C@@](N)(O)[C@H]1CP1
product: BNC(=N)C1CP1.O
reaction energy: 47 ± 2 kJ/mol

reactant: BN[C@@](N)(O)[C@H]1CP1
product: B/N=C(/N)C1CP1.O
reaction energy: 57 ± 2 kJ/mol

reactant: BN[C@@](N)(O)[C@H]1CP1
product: BNC(N)(O)CP=C
reaction energy: 16 ± 2 kJ/mol

reactant: BN[C@@](N)(O)[C@H]1CP1
product: BNC(N)=O.C1CP1
reaction energy: -8 ± 2 kJ/mol

reactant: BN[C@@](N)(O)[C@H]1CP1
product: BN/C(O)=C1/CP1.N
reaction energy: 106 ± 2 kJ/mol

reactant: BN[C@@](N)(O)[C@H]1CP1
product: BN/C(O)=C/P=C.N
reaction energy: 57 ± 2 kJ/mol

reactant: O=NC1C=CO1
product: O=C/C=C\N=O
reaction energy: -113 ± 2 kJ/mol

reactant: O=NC1C=CO1
product: O=C[C@@H]1[C@H]2ON12
reaction energy: 2 ± 2 kJ/mol

reactant: O=NC1C=CO1
product: O/N=C1\C=CO1
reaction energy: -68 ± 2 kJ/mol